Computed barriers and reaction energies (gas phase, no zero-point energy; products apart; ±0.6 kcal/mol)

reactant: C[C:1](=C=[CH:2][CH2:3][OH:4])C(Cl)Cl
product: C[CH:1](C#[CH:2])C(Cl)Cl.[CH2:3]=[O:4]
bonds: broken C2–C3, O4–H5; formed C1–H5
reaction energy: +21.1 kcal/mol
barrier: 47.7 kcal/mol

reactant: CC(=C=[CH:1]CO)[CH:2](Cl)[Cl:3]
product: C/C(C#[C:1]CO)=[CH:2]/Cl.[ClH:3]
bonds: broken C1–H4, C2–Cl3; formed Cl3–H4
reaction energy: +13.1 kcal/mol
barrier: 52.9 kcal/mol

reactant: CC(=C=[CH:1][CH2:2][OH:3])C(Cl)Cl
product: CC(=C=[C:1]=[CH2:2])C(Cl)Cl.[OH2:3]
bonds: broken C1–H4, C2–O3; formed O3–H4
reaction energy: +17.1 kcal/mol
barrier: 71.0 kcal/mol

reactant: CC(C(Cl)Cl)=[C:1]=[CH:2]C[OH:3]
product: C/C(C(Cl)Cl)=[CH:1]\[CH:2]1C[O:3]1
bonds: broken O3–H4; formed C1–H4, C2–O3
reaction energy: -0.4 kcal/mol
barrier: 71.3 kcal/mol

reactant: C[C:1](C(Cl)Cl)=[C:2]=CC[OH:3]
product: C[CH:1](C(Cl)Cl)[C:2]1=CC[O:3]1
bonds: broken O3–H4; formed C1–H4, C2–O3
reaction energy: -2.3 kcal/mol
barrier: 82.1 kcal/mol

reactant: C[N:1](C(O)[SH:2])N1CS1
product: C[NH+:1](C(O)[S-:2])N1CS1
bonds: broken S2–H3; formed N1–H3
reaction energy: +13.4 kcal/mol
barrier: 27.3 kcal/mol

reactant: CN(N1CS1)[CH:1]([OH:2])[SH:3]
product: CN(N1CS1)[CH:1]=[O:2].[SH2:3]
bonds: broken C1–S3, O2–H4; formed S3–H4
reaction energy: -0.7 kcal/mol
barrier: 29.6 kcal/mol

reactant: CN(N1CS1)[CH:1]([OH:2])[SH:3]
product: CN(N1CS1)[CH:1]=[S:3].[OH2:2]
bonds: broken C1–O2, S3–H4; formed O2–H4
reaction energy: +1.4 kcal/mol
barrier: 36.8 kcal/mol

reactant: C[N:1](N1CS1)[CH:2](S)[OH:3]
product: C[NH:1]N1CS1.S[CH:2]=[O:3]
bonds: broken N1–C2, O3–H4; formed N1–H4
reaction energy: +5.1 kcal/mol
barrier: 38.1 kcal/mol

reactant: CN(C(O)S)[N:1]1[CH2:2][S:3]1
product: CN(C(O)S)[NH:1][CH:2]=[S:3]
bonds: broken N1–S3, C2–H4; formed N1–H4
reaction energy: -26.9 kcal/mol
barrier: 41.4 kcal/mol